Computed activation energies (electronic energies, gas phase; relative to separate molecules; ±1.1 kcal/mol)

product, barrier (kcal/mol)

C=CC(=O)COC(F)(F)F.c1c[nH]cn1
FC(F)(F)OCC1=CC[C@@H]2NC=N[C@@H]2O1	26.7
C=C[C@@]1(COC(F)(F)F)O[C@@H]2C=N[C@H]1N2	33.8
C=CC(O)(COC(F)(F)F)n1ccnc1	43.8
C=C/C(=C/OC(F)(F)F)OC1CN=CN1	45.9
C=C(C(=O)COC(F)(F)F)C1C=NCN1	61.5